Computed activation energies (gas phase, electronic energies; relative to separate molecules; closed-shell steps only)

C=CC(Br)S/C=C/SC
1. CSC(C=S)C/C=C/Br; activation energy 32.9 ± 0.6 kcal/mol
2. C/C=C/Br.CSC=C=S; activation energy 46.7 ± 0.6 kcal/mol
3. CS[C@@H]1CC=CS[C@@H]1Br; activation energy 49.0 ± 2.1 kcal/mol

C=CCOPO.O=C=CSC=S
1. C=CCC(SC=S)C(=O)OPO; activation energy 30.6 ± 0.9 kcal/mol
2. C=CCOPOC=S.O=C=CS; activation energy 40.8 ± 0.8 kcal/mol
3. O=CC(C/C=C\OPO)SC=S; activation energy 46.9 ± 0.8 kcal/mol

C[C@@H]1[C@@H](F)P2C=C[C@H]1S2
1. C/C=C/F.c1cpsc1; activation energy 36.6 ± 0.6 kcal/mol
2. C[C@H]1C=CC=P(=S)[C@@H]1F; activation energy 44.6 ± 2.1 kcal/mol
3. C[C@H]1[C@H]2C=C[C@@H]1P(F)S2; activation energy 63.6 ± 0.7 kcal/mol
4. CC1=CP2C=CC1S2.F; activation energy 66.1 ± 0.6 kcal/mol

CN1CC12CC(=O)C2
1. C=C1CN1C.C=C=O; activation energy 55.1 ± 0.6 kcal/mol
2. CNCC1=CC(=O)C1; activation energy 60.2 ± 0.6 kcal/mol
3. C=NC1(C)CC(=O)C1; activation energy 64.5 ± 2.1 kcal/mol
4. C=NCC1CC(=O)C1; activation energy 65.2 ± 2.1 kcal/mol
5. C=C1CC(=O)N(C)C1; activation energy 70.8 ± 0.6 kcal/mol
6. C=C1C/C(=N/C)CO1; activation energy 75.7 ± 0.7 kcal/mol
7. CN1C[C@@]12C[C@H]2C=O; activation energy 79.2 ± 0.6 kcal/mol
8. CN1CC12C=C(O)C2; activation energy 80.6 ± 0.6 kcal/mol
9. CN1C[C@@]12C[C@@H]2C=O; activation energy 82.7 ± 0.6 kcal/mol

C/C(Br)=C\O.C=C1CN(O)C1
1. CC(Br)(C=O)C1(C)CN(O)C1; activation energy 25.4 ± 0.8 kcal/mol
2. CC(Br)(C=O)CC1CN(O)C1; activation energy 26.8 ± 0.8 kcal/mol

C[C@@]1(O)SC[C@H]1S
1. CC(=O)C(S)CS; activation energy 38.6 ± 0.6 kcal/mol
2. C=C(O)C(S)CS; activation energy 48.2 ± 0.6 kcal/mol
3. C/C(O)=C(/S)CS; activation energy 60.2 ± 2.1 kcal/mol
4. C=CS.CC(O)=S; activation energy 65.4 ± 2.1 kcal/mol
5. CC1=C(S)CS1.O; activation energy 69.1 ± 0.5 kcal/mol